Addition, calculated (electronic energies, gas phase; relative to separate molecules; closed-shell steps only; from a machine-learned potential)

(reaction energy, barrier; kcal/mol)
NNC#CCl.OBC(F)S → NN/C=C(\Cl)OBC(F)S: -35 ± 1, 54 ± 1
C=CC(=N)CF.C[C@@H]1N[C@H]1Cl → C[C@H]1[C@H](Cl)N1C/C=C(\N)CF: -18 ± 1, 21 ± 1
C=C(C=O)CP.CCCC(C)P → C=C(CP)COPC(C)CCC: -19 ± 1, 59 ± 1
O=C(Cl)C1CN1.O=C(F)SSF → O=C(Cl)[C@@H]1CN1[C@](O)(F)SSF: -5 ± 1, 32 ± 1
C=CC#CN=N.[BH-]1=C=CC[N+]#C1 → C=CC(=C=[N+]=N)C1=CCN=C=[BH-]1: -38 ± 2, 10 ± 1
N=C1CCNS1.NCOC=C=O → NCO/C=C([O-])/[NH+]=C1/CCNS1: -6 ± 1, 6 ± 1
N=C(O)CCS.S=C=C1C=CO1 → O=C(CCS)NC1COC1=C=S: -37 ± 1, 37 ± 1
C=C1OCC1F.CB/C(C)=C/P → CB[C@@](C)(C=P)C[C@H]1OC[C@H]1F: -18 ± 1, 31 ± 1
C=CONS.COCC(F)=S → CO/C=C(\F)SC(C)ONS: -17 ± 1, 28 ± 1
C1=CC2C=CC12.O=C=NCBr → O=C(NCBr)[C@@H]1C=C2C=C[C@H]21: +2 ± 1, 57 ± 1